Calculated relative energies of isomers, kJ/mol (gas phase, no zero-point energy; best shapes found)

isomer,energy
CSN1CCOCCS1,0
C=CSN(CCO)SC,40 ± 3
C=C/S(=N\CCO)SC,97 ± 3

isomer,energy
CNCCCN=C=O,0
CNC/C=C/C(=N)O,47 ± 2
CNCC/C=N/C=O,63 ± 2
CNCCC1NC1=O,130 ± 2
CNCCC1N=C1O,177 ± 2

isomer,energy
O=C1[C@@H](Br)[C@@H]2S[C@]12F,0
O=C=C(F)S/C=C/Br,52 ± 2
FC#COC(Br)C=S,255 ± 2

isomer,energy
C=C=C1OCC=C/C1=C/O,0
CC1=C2OCC=C=C2CO1,88 ± 2
C1=CCOC2=CCOCC=12,91 ± 2
C=C=C1OCCC2=C1CO2,107 ± 2
C=CC12OC=CC1=C2CO,168 ± 2
C=CC1=C(CO)C#CCO1,197 ± 2
C=C=C1OCC=C=C1CO,198 ± 2

isomer,energy
C=C[C@@H]1C(=O)OC[C@@H]1c1cccs1,0
O=C1OC[C@H]2[C@@H]1[C@H]1C[C@@H]3C=C[C@@]12S3,109 ± 4
O=C1/C=C/CC2C=CS/C2=C\CO1,119 ± 4

isomer,energy
CC(C)=C(C=O)SS,0
CC(C)=C1SSC1O,22 ± 2
CC(C)(S)C(=S)C=O,22 ± 2
C=C(C)/C(=C\O)SS,30 ± 2